Isomers by computed energy, kcal/mol (gas phase, no zero-point energy; best shapes found)

CC1=C[C@@H](S)[C@H](C)S1 < C=CC(S)CC(C)=S < C=CC(S)/C=C(/C)S < CC1=[S+][C@@H](C)[C@H]([S-])C1
0.0, 22.0 ± 0.6, 24.9 ± 0.6, 41.9 ± 2.1

CB1OC(S)N(C)C1=N < CN1C(=N)BOC1(C)S < C[BH-]1OC(S)=[N+](C)C1=N < C[BH-]1[OH+]C(=S)N(C)C1=N < C/N=C(\S)O[BH-](C)C#[NH+] < C[BH-]1C=N[N+](C)=C(S)O1
0.0, 8.6 ± 0.6, 11.3 ± 0.6, 24.9 ± 0.6, 36.0 ± 0.6, 40.4 ± 0.6

Oc1cs[nH]c1=S < Oc1csnc1S < N=C(S)C(=O)C=S < Oc1c[sH+]nc1[S-] < O/C(C=S)=C1/NS1 < O[C@@]12[C]NS[C@@H]1S2 < O=C1C=[S+]NC1[S-] < O=C=CSN[C]S
0.0, 1.9 ± 0.5, 24.1 ± 0.5, 36.7 ± 0.5, 50.8 ± 0.5, 55.1 ± 0.5, 59.0 ± 2.1, 61.0 ± 0.5

CCOC/C(C)=N\C < C=C(COCC)NC < [CH2-]/[NH+]=C(\C)COCC < C=C([CH-]OCC)[NH2+]C
0.0, 0.3 ± 0.6, 29.3 ± 0.6, 60.9 ± 0.6

C/C(=C\COBF)CCl < C[C@]1(F)CCOB[C@H]1Cl < C[C@@](F)(CCl)[C@@H]1BOC1 < BO/C=C/C(C)(F)CCl < COB=CC(C)(F)CCl < C[C@@](F)(CCl)[C@@H]1[BH2-][O+]=C1
0.0, 20.5 ± 0.6, 42.0 ± 0.6, 49.5 ± 0.6, 61.3 ± 0.6, 73.9 ± 0.6

CNCC(F)C1=NNCC1 < C=[NH+][N-]C(=C)C(F)CNC < CNCC(F)C1=CC[NH2+][N-]1
0.0, 37.9 ± 0.7, 38.7 ± 0.7